Computed reactions and barriers (gas phase, no zero-point energy; relative to the pair in contact; products in contact; ±0.6 kcal/mol)

C[C:2]#[O+].[SiH3]CC#[N:1] → C[C:2](=O)[N+:1]#CC[SiH3] (addition): formed N1–C2; barrier 1 kcal/mol; reaction energy 0 kcal/mol

C[C:2]#[O+:3].N#CC[SiH3:1] → C/[CH:2]=[O+:3]/[SiH2:1]CC#N (addition): broken Si1–H4; formed Si1–O3, H4–C2; barrier 33 kcal/mol; reaction energy -24 kcal/mol

C[C:3]#[O+:4].[SiH3][CH2:1]C#[N:2] → C[C:3]([N:2]=C=[CH:1][SiH3])=[OH+:4] (addition): broken C1–H5; formed N2–C3, H5–O4; barrier 37 kcal/mol; reaction energy 11 kcal/mol

C([CH2:1][SiH3:3])#[N:2].C[C:4]#[O+] → C[C:4](=O)[N+:2](=C=[CH2:1])[SiH3:3] (two become one): broken C1–Si3; formed N2–Si3, N2–C4; barrier 46 kcal/mol; reaction energy 2 kcal/mol

* * *

C[S-:2].N#CCOC(=O)[CH3:1] → C[SH:2].N#CCOC([O-])=[CH2:1] (hydrogen transfer between molecules): broken C1–H3; formed H3–S2; barrier 12 kcal/mol; reaction energy 9 kcal/mol

CC(=O)[O:2][CH2:1]C#N.C[S-:3] → CC([O-])=[O:2].C[S:3][CH2:1]C#N (substitution at carbon): broken C1–O2; formed C1–S3; barrier 46 kcal/mol; reaction energy -26 kcal/mol

CC(=O)O[CH2:1][C:2]#N.C[S-:3] → CC(=O)O[CH2-:1].C[S:3][C:2]#N (substitution at carbon): broken C1–C2; formed C2–S3; barrier 49 kcal/mol; reaction energy 45 kcal/mol

* * *

CC(C)[CH2:1]C#[N:2].C[C:3]#[O+:4] → CC(C)[CH:1]=C=[N:2][C:3](C)=[OH+:4] (addition): broken C1–H5; formed N2–C3, H5–O4; barrier 39 kcal/mol; reaction energy 13 kcal/mol

CC(CC#[N:1])[CH3:2].C[C:3]#[O+] → CC(CC#[NH+:1])[CH2:2][C:3](C)=O (addition): broken C2–H4; formed N1–H4, C2–C3; barrier 58 kcal/mol; reaction energy -5 kcal/mol

* * *

C[Si](C)(C)C[C:1](=O)F.[O-][N+]([O-])=[CH2:2] → C[Si](C)(C)C[C:1]([O-])(F)[CH2:2][N+](=O)[O-] (addition): formed C1–C2; barrier 13 kcal/mol; reaction energy -1 kcal/mol

* * *

N#CCc1ccc(C#N)c[cH:1]1.[OH-:2] → N#CCc1ccc(C#N)c[c-:1]1.[OH2:2] (hydrogen transfer between molecules): broken C1–H3; formed H3–O2; barrier 7 kcal/mol; reaction energy 5 kcal/mol

* * *

CC(C)CC#[N:1].O=[N+:3]=[O:2] → CC(C)CC#[N+:1][O-:2].[O+]#[N:3] (substitution at oxygen): broken O2–N3; formed N1–O2; barrier 38 kcal/mol; reaction energy 8 kcal/mol

CC(CC#[N:1])[CH3:2].O=[N+:4]=[O:3] → CC1C[C][N:1]([N+:4](=O)[OH:3])[CH2:2]1 (two become one): broken C2–H5; formed N1–C2, N1–N4, H5–O3; barrier 90 kcal/mol; reaction energy 43 kcal/mol